Calculated reaction path (gas phase, electronic energies; ±2 kJ/mol)

CC1(C(Br)/N=C/N)CC1 → CC1(C(Br)NC=N)CC1 ([1,3] hydrogen shift)

20
reactant, positions in Å
C 2.15 1.08 0.88
C 1.06 0.25 0.25
C -0.31 0.41 0.86
Br -0.86 2.35 0.61
N -1.25 -0.53 0.38
C -2.39 -0.22 -0.07
N -3.31 -1.16 -0.43
C 1.44 -1.14 -0.21
C 1.15 -0.05 -1.21
H 3.11 0.82 0.44
H 1.98 2.15 0.72
H 2.21 0.90 1.95
H -0.26 0.36 1.94
H -2.74 0.81 -0.16
H -4.05 -0.89 -1.04
H -2.97 -2.11 -0.52
H 2.47 -1.42 -0.06
H 0.71 -1.92 -0.11
H 0.22 -0.13 -1.76
H 1.97 0.39 -1.75

20
transition state, 206 kJ/mol above the reactant
C 2.14 0.90 0.90
C 1.04 0.22 0.13
C -0.35 0.52 0.63
Br -0.73 2.46 0.30
N -1.35 -0.27 0.02
C -2.66 -0.06 0.05
N -3.22 -1.24 -0.04
C 1.31 -1.18 -0.38
C 1.22 -0.02 -1.33
H 3.11 0.59 0.51
H 2.07 1.98 0.81
H 2.10 0.64 1.96
H -0.38 0.48 1.72
H -3.15 0.91 0.12
H -4.18 -1.36 -0.34
H -1.90 -1.51 -0.07
H 2.29 -1.58 -0.15
H 0.51 -1.89 -0.39
H 0.34 0.03 -1.95
H 2.13 0.35 -1.78

20
product, +10 kJ/mol relative to the reactant
C 2.01 1.03 0.84
C 1.01 0.18 0.10
C -0.43 0.50 0.40
Br -0.79 2.43 -0.17
N -1.37 -0.36 -0.18
C -2.67 -0.39 0.28
N -3.61 -0.83 -0.46
C 1.36 -1.27 -0.11
C 1.38 -0.31 -1.26
H 3.02 0.68 0.62
H 1.94 2.08 0.54
H 1.86 0.97 1.92
H -0.60 0.57 1.47
H -2.78 -0.02 1.30
H -4.49 -0.81 0.05
H -1.30 -0.52 -1.17
H 2.30 -1.60 0.29
H 0.56 -1.99 -0.08
H 0.61 -0.40 -2.02
H 2.34 0.01 -1.65

Bond lengths, start to saddle to product (Å; atoms in order): N7–H16 1.00, 1.35, 2.44; N5–H16 2.50, 1.35, 1.01


C/C(N)=C(/Br)C(C)C → CC(=N)C(Br)C(C)C ([1,3] hydrogen shift)

20
reactant, positions in Å
C -1.07 -1.38 -1.49
C -0.03 -0.29 -1.51
N 0.37 0.02 -2.81
C 0.39 0.35 -0.42
Br 1.73 1.71 -0.67
C -0.06 0.19 1.00
C -0.76 1.45 1.52
C 1.07 -0.22 1.94
H -0.71 -2.25 -2.04
H -1.98 -1.03 -1.97
H -1.32 -1.70 -0.48
H 0.38 -0.76 -3.44
H 1.21 0.58 -2.87
H -0.80 -0.61 1.00
H -1.13 1.28 2.54
H -0.07 2.29 1.55
H -1.61 1.72 0.89
H 0.68 -0.41 2.94
H 1.82 0.57 2.01
H 1.56 -1.12 1.58

20
transition state, 289 kJ/mol above the reactant
C -1.44 -0.75 -1.82
C -0.01 -0.46 -1.55
N 1.00 -0.92 -2.21
C 0.60 0.37 -0.48
Br 0.35 2.19 -1.24
C 0.03 0.19 0.94
C -0.55 1.42 1.61
C 1.12 -0.41 1.82
H -1.59 -1.24 -2.78
H -2.00 0.19 -1.79
H -1.83 -1.39 -1.04
H 0.91 -1.41 -3.10
H 1.73 -0.34 -1.45
H -0.78 -0.55 0.87
H -0.91 1.16 2.61
H 0.21 2.20 1.72
H -1.38 1.85 1.05
H 0.74 -0.65 2.82
H 1.94 0.29 1.92
H 1.52 -1.33 1.39

20
product, -9 kJ/mol relative to the reactant
C -1.04 -0.95 -1.85
C 0.31 -0.38 -1.54
N 1.41 -0.78 -2.04
C 0.40 0.73 -0.53
Br -0.44 2.31 -1.34
C -0.24 0.41 0.82
C -0.05 1.55 1.81
C 0.39 -0.87 1.38
H -0.99 -1.61 -2.71
H -1.76 -0.16 -2.05
H -1.41 -1.52 -0.99
H 1.25 -1.53 -2.71
H 1.45 1.00 -0.41
H -1.30 0.25 0.67
H -0.48 1.29 2.78
H 1.02 1.75 1.96
H -0.51 2.47 1.46
H -0.05 -1.11 2.34
H 1.47 -0.73 1.52
H 0.26 -1.72 0.71

Changing bonds at start, saddle and product (Å; atoms numbered as listed): N3–H13 1.01, 1.20, 2.42; C4–H13 2.59, 1.65, 1.09


C[C@H]1OC[C@@H](C)OC1(C)C → C=CCOC(C)C(C)(C)O

26
reactant, positions in Å
C -0.74 2.95 -0.61
C -0.56 1.61 0.07
C 0.71 1.56 0.89
O 0.96 0.27 1.43
C 0.07 -0.74 0.98
C 0.62 -2.04 1.52
C -0.09 -0.70 -0.55
C -1.18 -1.65 -1.00
C 1.23 -0.98 -1.26
O -0.51 0.63 -0.95
H 0.11 3.16 -1.25
H -1.64 2.94 -1.21
H -0.83 3.74 0.14
H -1.42 1.42 0.73
H 0.65 2.28 1.71
H 1.55 1.84 0.24
H -0.92 -0.57 1.41
H 0.69 -1.97 2.60
H -0.03 -2.88 1.27
H 1.61 -2.23 1.12
H -1.35 -1.50 -2.07
H -2.11 -1.44 -0.47
H -0.90 -2.69 -0.85
H 1.52 -2.02 -1.16
H 2.02 -0.36 -0.86
H 1.11 -0.75 -2.32

26
transition state, 293 kJ/mol above the reactant
C -0.56 2.94 -0.59
C -0.70 1.98 0.44
C 0.52 1.55 1.18
O 0.56 0.21 1.64
C -0.13 -0.82 0.94
C 0.48 -2.11 1.43
C -0.13 -0.65 -0.58
C -0.93 -1.75 -1.26
C 1.27 -0.57 -1.18
O -0.84 0.58 -0.77
H -0.55 1.65 -1.27
H -1.41 3.55 -0.85
H 0.42 3.40 -0.71
H -1.65 1.82 0.92
H 0.62 2.17 2.07
H 1.39 1.75 0.55
H -1.19 -0.79 1.23
H 0.46 -2.13 2.52
H -0.07 -2.98 1.05
H 1.52 -2.19 1.11
H -1.07 -1.49 -2.30
H -1.90 -1.85 -0.79
H -0.41 -2.71 -1.21
H 1.77 -1.53 -1.12
H 1.89 0.16 -0.66
H 1.20 -0.28 -2.23

26
product, +57 kJ/mol relative to the reactant
C -1.35 3.00 0.37
C -0.70 2.24 1.26
C 0.68 1.71 1.02
O 0.79 0.31 1.29
C -0.07 -0.56 0.59
C 0.04 -1.88 1.33
C 0.23 -0.67 -0.92
C -0.58 -1.80 -1.55
C 1.71 -0.84 -1.20
O -0.14 0.56 -1.56
H -1.05 0.76 -1.33
H -2.33 3.41 0.59
H -0.90 3.24 -0.58
H -1.16 2.01 2.21
H 1.37 2.17 1.72
H 1.00 1.94 0.01
H -1.11 -0.20 0.67
H -0.12 -1.71 2.39
H -0.69 -2.61 0.98
H 1.04 -2.31 1.21
H -0.50 -1.72 -2.63
H -1.63 -1.73 -1.27
H -0.21 -2.78 -1.24
H 2.09 -1.76 -0.77
H 2.27 -0.01 -0.78
H 1.87 -0.87 -2.27

Changing bonds at start, saddle and product (Å; atoms numbered as listed): C1–H11 1.09, 1.46, 2.83; C2–O10 1.42, 1.86, 3.33; O10–H11 2.62, 1.22, 0.96